Substituent effects on [R]CC(=O)SCS ([1,3] hydrogen shift), computed (electronic energies, gas phase; closed-shell steps only; lowest routes found; machine-learned potential, ±0.03 eV)

R = 2-oxopropyl: CC(=O)CCC(=O)SCS → CC(=O)C/C=C(\O)SCS

| R | barrier relative to R = H (eV) | reaction energy (eV) |
|---|---|---|
| silyl | -0.30 | +0.82 |
| trimethylsilyl | -0.24 | +0.92 |
| H | 0.00 | +0.93 |
| isopropyl | +0.11 | +0.88 |
| 2-oxopropyl | +0.14 | +0.67 |
(R = H: 3.14 eV)